Computed reactant, transition state and product (gas phase, no zero-point energy; from a machine-learned potential, ±3 kJ/mol)

CC[C@@]1(C)CCB[C@@H]1PBr → CCC1(C)CCB(PBr)C1

Start (Å)
C 1.15 -2.11 -0.59
C 0.88 -1.28 0.66
C 0.27 0.12 0.43
C -0.03 0.72 1.81
C 1.23 1.05 -0.33
C 0.38 2.20 -0.88
B -1.03 1.56 -1.11
C -1.00 0.13 -0.45
P -2.60 -0.36 0.28
Br -2.53 -2.61 0.24
H 0.23 -2.36 -1.12
H 1.81 -1.60 -1.29
H 1.62 -3.05 -0.32
H 1.82 -1.14 1.20
H 0.22 -1.84 1.32
H -0.75 0.11 2.36
H -0.46 1.72 1.73
H 0.88 0.78 2.39
H 1.68 0.51 -1.16
H 2.05 1.38 0.32
H 0.23 2.98 -0.12
H 0.81 2.72 -1.74
H -1.95 2.04 -1.69
H -0.83 -0.47 -1.36
H -3.33 -0.26 -0.92

Saddle point (Å), 158 kJ/mol above the start
C 1.62 -1.64 -1.50
C 1.44 -1.42 -0.00
C 0.55 -0.24 0.36
C 0.28 -0.26 1.89
C 1.07 1.15 -0.05
C -0.15 2.09 -0.13
B -1.34 1.08 -0.56
C -0.81 -0.29 -0.22
P -3.17 1.42 0.18
Br -3.92 -0.52 1.04
H 0.65 -1.80 -1.99
H 2.10 -0.79 -1.98
H 2.23 -2.52 -1.69
H 2.42 -1.26 0.47
H 1.03 -2.32 0.45
H -0.24 -1.17 2.19
H -0.33 0.60 2.20
H 1.24 -0.21 2.40
H 1.53 1.08 -1.04
H 1.85 1.49 0.64
H -0.35 2.54 0.85
H 0.03 2.92 -0.82
H -1.70 0.99 -1.73
H -1.32 -1.25 -0.31
H -3.96 1.32 -0.99

Product (Å), -36 kJ/mol from the start
C 1.47 -1.65 -1.54
C 1.44 -1.36 -0.04
C 0.54 -0.21 0.42
C 0.70 -0.07 1.93
C 0.87 1.13 -0.26
C -0.36 2.04 -0.04
B -1.55 1.01 0.01
C -0.95 -0.43 0.10
P -3.39 1.52 0.07
Br -4.41 -0.36 -0.57
H 0.47 -1.86 -1.93
H 1.88 -0.82 -2.11
H 2.08 -2.52 -1.75
H 2.47 -1.15 0.29
H 1.13 -2.27 0.49
H 0.44 -1.01 2.43
H 0.05 0.71 2.34
H 1.73 0.17 2.19
H 1.00 0.98 -1.33
H 1.80 1.56 0.12
H -0.31 2.53 0.94
H -0.44 2.85 -0.77
H -1.08 -0.82 -0.92
H -1.45 -1.14 0.75
H -3.39 2.17 -1.18

Bond lengths, start to saddle to product (Å; atoms in order): B7-H23 1.19, 1.22, 2.11; C8-P9 1.83, 2.94, 3.11; B7-P9 2.85, 2.00, 1.90; C8-H23 2.46, 2.17, 1.10